Loss of acetaldehyde, calculated barrier and reaction energy (gas phase, no zero-point energy; products apart; closed-shell steps only; ±0.5 kcal/mol)

barrier, reaction energy in kcal/mol
C/N=N/SC(C)O>>CC=O.CNN=S  22  18
CC(O)C=C=CC(=O)CC=O>>C#CCC(=O)CC=O.CC=O  47  18
C#C/N=C/COCC>>C#CNC=C.CC=O  54  5
CCOC(F)=C=CC(C)C>>CC(C)CC#CF.CC=O  56  23
CC(=O)C1(C)COCN=C1S>>CC1=C(S)N=COC1.CC=O  60  23
CNSCC(C)O>>CC=O.CNSC  89  17